[R]CS with hydrogen cyanide (addition): computed barriers against R (electronic energies, gas phase; relative to separate molecules; closed-shell steps only; lowest routes found)

R = carboxy: C#N.O=C(O)CS → N=CSCC(=O)O

barrier, kJ/mol
C#N.SCCl → N=CSCCl: 212 ± 2
C#N.SCC1CO1 → N=CSCC1CO1: 214 ± 2
C#N.SCc1ccco1 → N=CSCc1ccco1: 214 ± 3
C#N.O=C(O)CS → N=CSCC(=O)O: 215 ± 2
C#N.C[Si](C)(C)CS → C[Si](C)(C)CSC=N: 215 ± 2
C#N.CC(=O)CS → CC(=O)CSC=N: 217 ± 2
C#N.SCS → N=CSCS: 218 ± 1
C#N.CS → CSC=N: 220 ± 1
C#N.NCS → N=CSCN: 221 ± 1
C#CCS.C#N → C#CCSC=N: 222 ± 2
C#N.C=CCCS → C=CCCSC=N: 224 ± 2
C#N.FC(F)(F)CS → N=CSCC(F)(F)F: 224 ± 2
C#N.OCCS → N=CSCCO: 225 ± 2
C#N.O=CCS → N=CSCC=O: 225 ± 2
C#N.SCCCl → N=CSCCCl: 225 ± 2
C#N.CC(=O)OCS → CC(=O)OCSC=N: 226 ± 2
C#N.COC(=O)CS → COC(=O)CSC=N: 227 ± 2
C#N.OCS → N=CSCO: 228 ± 1
C#N.CC(=O)NCS → CC(=O)NCSC=N: 228 ± 2
C#N.FC(F)CS → N=CSCC(F)F: 231 ± 2
C#N.SCOc1ccccc1 → N=CSCOc1ccccc1: 232 ± 3